Calculated reaction energies (gas phase, no zero-point energy; ±2 kJ/mol)

reaction, reaction energy (kJ/mol)
CC1(P)CC1=C=S>>CC(=P)CC#CS,-2
CC1(P)CC1=C=S>>C=C(P)CC#CS,9
CC1(P)CC1=C=S>>CC(=P)CC=C=S,-57
CC1(P)CC1=C=S>>CC1CC#CSP1,-24
CC1(P)CC1=C=S>>C=C1C(=S)C1(C)P,30
CC1(P)CC1=C=S>>C/C(P)=C1\CC1=S,23
CC1(P)CC1=C=S>>C[C@]12C[C@@]1(C=S)P2,-31